Computed reactant, transition state and product (gas phase, electronic energies; ±0.03 eV)

CC(C)=C=C1CCN1N → CC(C)=C=C1C[CH-]N1[NH3+] ([1,3] hydrogen shift)

Start (Å)
C 0.099 -2.849 -0.056
C -0.608 -1.524 0.052
C -2.064 -1.590 0.424
C 0.006 -0.385 -0.174
C 0.638 0.735 -0.405
C 0.770 1.723 -1.551
C 1.037 2.761 -0.435
N 1.300 1.634 0.485
N 0.868 1.755 1.820
H 1.140 -2.721 -0.336
H 0.051 -3.380 0.896
H -0.393 -3.479 -0.799
H -2.504 -0.598 0.488
H -2.190 -2.095 1.384
H -2.616 -2.171 -0.318
H -0.117 1.871 -2.156
H 1.634 1.530 -2.181
H 1.868 3.452 -0.546
H 0.127 3.298 -0.159
H 1.461 1.171 2.391
H -0.079 1.386 1.893

Saddle point (Å), 3.18 eV above the start
C 0.072 -2.865 -0.175
C -0.588 -1.526 0.017
C -2.017 -1.555 0.487
C 0.049 -0.402 -0.227
C 0.687 0.707 -0.486
C 0.787 1.714 -1.609
C 1.173 2.720 -0.498
N 1.440 1.541 0.440
N 0.567 1.889 1.576
H 1.099 -2.756 -0.508
H 0.061 -3.430 0.758
H -0.479 -3.450 -0.913
H -2.430 -0.554 0.582
H -2.092 -2.064 1.450
H -2.631 -2.116 -0.220
H -0.135 1.893 -2.156
H 1.578 1.451 -2.318
H 2.080 3.300 -0.675
H 0.161 2.764 1.004
H 1.127 2.140 2.386
H -0.080 1.130 1.799

Product (Å), 3.16 eV from the start
C 0.006 -2.841 -0.143
C -0.624 -1.483 0.005
C -2.059 -1.467 0.462
C 0.038 -0.379 -0.268
C 0.704 0.710 -0.534
C 0.841 1.719 -1.651
C 1.215 2.712 -0.525
N 1.466 1.536 0.389
N 0.621 1.784 1.592
H 1.039 -2.763 -0.469
H -0.026 -3.379 0.805
H -0.549 -3.435 -0.871
H -2.448 -0.454 0.531
H -2.155 -1.953 1.434
H -2.679 -2.028 -0.238
H -0.067 1.908 -2.219
H 1.642 1.442 -2.344
H 2.132 3.283 -0.673
H 0.027 2.572 1.222
H 1.208 2.100 2.358
H 0.096 0.944 1.853

Bond lengths, start to saddle to product (Å; atoms in order): C7–H19 1.09, 1.81, 2.12; N9–H19 2.62, 1.12, 1.05


N=CN1CCC1(F)F → F.N=CN1CC=C1F (loss of hydrogen fluoride)

Start (Å)
N -0.267 -2.103 1.585
C -0.670 -0.926 1.323
N -0.420 -0.209 0.172
C 0.639 -0.429 -0.819
C 0.532 1.072 -1.186
C -0.400 1.202 0.013
F -1.607 1.765 -0.189
F 0.129 1.870 1.072
H 0.306 -2.472 0.827
H -1.295 -0.397 2.035
H 1.591 -0.710 -0.367
H 0.369 -1.135 -1.601
H 1.444 1.651 -1.102
H 0.027 1.267 -2.126

Saddle point (Å), 2.66 eV above the start
N -0.340 -2.011 1.682
C -0.768 -0.876 1.342
N -0.487 -0.247 0.113
C 0.582 -0.464 -0.903
C 0.378 1.023 -1.305
C -0.650 0.993 -0.290
F -1.518 1.816 0.160
F 1.196 1.837 0.830
H 0.247 -2.430 0.961
H -1.403 -0.284 1.991
H 1.537 -0.664 -0.427
H 0.295 -1.216 -1.631
H 1.111 1.618 -0.570
H 0.197 1.347 -2.319

Product (Å), 1.31 eV from the start
N -0.183 -1.862 1.775
C -0.786 -0.851 1.307
N -0.755 -0.391 -0.008
C 0.372 -0.529 -0.979
C 0.098 0.923 -1.375
C -0.869 0.926 -0.442
F -1.756 1.769 0.016
F 2.063 1.789 0.698
H 0.396 -2.314 1.067
H -1.449 -0.273 1.942
H 1.320 -0.708 -0.476
H 0.166 -1.276 -1.740
H 1.396 1.699 0.059
H 0.365 1.543 -2.209

Changing bonds at start, saddle and product (Å; atoms numbered as listed): C5–H13 1.08, 1.20, 2.08; C6–F8 1.36, 2.32, 3.26; F8–H13 2.55, 1.42, 0.93